Computed reactions, easiest found (electronic energies, gas phase; reactants and products apart; closed-shell steps only)

Start: OCCCC(S)Cl
  Cl.OCCCC=S   Ea = 169 ± 2 kJ/mol, ΔE 69 ± 2 kJ/mol
  Cl.OCC/C=C/S   Ea = 208 ± 2 kJ/mol, ΔE 67 ± 2 kJ/mol
  OCC/C=C/Cl.S   Ea = 302 ± 9 kJ/mol, ΔE 83 ± 2 kJ/mol
  C=CCC(S)Cl.O   Ea = 302 ± 2 kJ/mol, ΔE 52 ± 2 kJ/mol
  CCCO.S=CCl   Ea = 356 ± 2 kJ/mol, ΔE 94 ± 2 kJ/mol
  C=O.CCC(S)Cl   Ea = 387 ± 9 kJ/mol, ΔE 77 ± 2 kJ/mol

---

Start: CC#CCN(N)S
  CC#CCN([NH3+])[S-]   Ea = 144 ± 2 kJ/mol, ΔE 102 ± 2 kJ/mol

---

Start: COCN=C=N.NN1C=NOC1
  CO/C=N\C(=N)C1NOCN1N   Ea = 192 ± 4 kJ/mol, ΔE -66 ± 4 kJ/mol

---

Start: OC#CC(O)CCCBr
  O.O=C=C=CCCCBr   Ea = 197 ± 3 kJ/mol, ΔE -24 ± 3 kJ/mol
  C=CCBr.OC=C=CO   Ea = 216 ± 3 kJ/mol, ΔE 64 ± 3 kJ/mol
  Br.O=C=C1CCCC1O   Ea = 224 ± 3 kJ/mol, ΔE -114 ± 3 kJ/mol
  O=C=CC(O)CCCBr   Ea = 237 ± 3 kJ/mol, ΔE -137 ± 3 kJ/mol
  O.OC#C/C=C/CCBr   Ea = 291 ± 3 kJ/mol, ΔE 40 ± 3 kJ/mol
  O/C=C1/OC1CCCBr   Ea = 361 ± 9 kJ/mol, ΔE 2 ± 3 kJ/mol
  CCCBr.O=CC#CO   Ea = 388 ± 3 kJ/mol, ΔE 55 ± 3 kJ/mol

---

Start: C=C=C(C)N(C)SC#N
  C=C(N=C=S)/C(C)=N\C   Ea = 91 ± 3 kJ/mol, ΔE -129 ± 3 kJ/mol
  C=C(N=C=S)/C(C)=N/C   Ea = 108 ± 3 kJ/mol, ΔE -143 ± 3 kJ/mol
  C=C=C(C)N=C.N=C=S   Ea = 181 ± 3 kJ/mol, ΔE 23 ± 3 kJ/mol
  C#C/C(C)=N/C.N#CS   Ea = 191 ± 9 kJ/mol, ΔE 60 ± 3 kJ/mol

---

Start: C#CN(C)C(C)(O)F
  C#CN(C)C(C)=O.F   Ea = 110 ± 2 kJ/mol, ΔE -11 ± 2 kJ/mol
  C=C=NC.CC(=O)F   Ea = 142 ± 2 kJ/mol, ΔE -40 ± 2 kJ/mol
  C#CNC.CC(=O)F   Ea = 176 ± 2 kJ/mol, ΔE 26 ± 2 kJ/mol
  C=C(O)F.C=C=NC   Ea = 247 ± 2 kJ/mol, ΔE 64 ± 2 kJ/mol

---

Start: C=C/N=C\C(C)(O)CC
  CC[C@]1(C)C=N[C@@H](C)O1   Ea = 176 ± 3 kJ/mol, ΔE -94 ± 3 kJ/mol
  CCC1(C)C=NCCO1   Ea = 270 ± 3 kJ/mol, ΔE -52 ± 3 kJ/mol

---

Start: C[C@H]1CO[C@@H](O)CS1
  CC(CO)SCC=O   Ea = 200 ± 2 kJ/mol, ΔE 50 ± 2 kJ/mol
  CC1COC=CS1.O   Ea = 297 ± 2 kJ/mol, ΔE 70 ± 2 kJ/mol
  C=CCOC(O)CS   Ea = 321 ± 3 kJ/mol, ΔE 94 ± 2 kJ/mol
  C/C=C/OC(O)CS   Ea = 331 ± 9 kJ/mol, ΔE 79 ± 2 kJ/mol
  C=C(C)SCC(O)O   Ea = 348 ± 2 kJ/mol, ΔE 46 ± 2 kJ/mol
  CC[C@H]1O[C@@H](O)CS1   Ea = 411 ± 3 kJ/mol, ΔE 3 ± 2 kJ/mol